Calculated reactions, lowest barriers found (electronic energies, gas phase; reactants and products apart; machine-learned potential)

**C/C=N/NC=O**

| product | reaction energy (kcal/mol) | barrier (kcal/mol) |
|---|---|---|
| C/C=N/N=C/O | 7.3 ± 0.4 | 43.7 ± 0.4 |
| CC#N.N=CO | -8.1 ± 0.4 | 52.8 ± 0.4 |
| C/C=[NH+]/N=C\[O-] | 11.9 ± 0.4 | 67.1 ± 0.4 |
| C=CNNC=O | 11.8 ± 0.4 | 70.6 ± 0.4 |
| C=O.CC=[N+]=[N-] | 43.6 ± 0.4 | 74.4 ± 0.4 |

* * *

**CCC1(O)OCNC1=O**

| product | reaction energy (kcal/mol) | barrier (kcal/mol) |
|---|---|---|
| CCC(=O)C(=O)NCO | -2.2 ± 0.7 | 45.5 ± 0.6 |
| CCC(=O)OCN[C]O | 30.0 ± 0.6 | 52.3 ± 0.6 |
| CCC1(O)OCN=C1O | 8.4 ± 0.6 | 54.0 ± 0.6 |
| C=NC(=O)C(O)(O)CC | 17.5 ± 0.7 | 75.1 ± 0.6 |
| C=C.OC1=C(O)OCN1 | 62.7 ± 0.6 | 82.2 ± 0.6 |
| C=NC=O.CCC(=O)O | 19.0 ± 0.6 | 95.8 ± 2.1 |

* * *

**CC(=O)NC(C)(F)NN**

| product | reaction energy (kcal/mol) | barrier (kcal/mol) |
|---|---|---|
| CC(=O)/N=C(\C)NN.F | 12.0 ± 0.6 | 30.3 ± 0.6 |
| CC(=O)/N=C(/C)NN.F | 17.7 ± 0.6 | 39.8 ± 0.6 |
| CC(=O)N/C(C)=N\N.F | 7.8 ± 0.6 | 43.5 ± 0.6 |
| C/C(O)=N\C(C)(F)NN | 12.6 ± 0.6 | 49.5 ± 0.6 |
| C=C(NN)NC(C)=O.F | 18.9 ± 0.6 | 57.6 ± 0.6 |
| C=C(O)NC(C)(F)NN | 24.2 ± 0.6 | 78.3 ± 0.6 |

* * *

**N=C(F)N=C=S.NC/C=C/NO**

| product | reaction energy (kcal/mol) | barrier (kcal/mol) |
|---|---|---|
| NC[C@@H]1C(=S)N=C(F)N[C@H]1NO | -34.6 ± 0.8 | 19.6 ± 0.8 |
| N=C(F)NC(=S)C(/C=N\O)CN | -34.2 ± 0.8 | 26.9 ± 0.8 |

* * *

**C#CC1=CC1O.C1=NOCC1**

| product | reaction energy (kcal/mol) | barrier (kcal/mol) |
|---|---|---|
| C#C[C@@H]1[C@@H](O)[C@H]1N1C=CCO1 | -26.3 ± 0.8 | 37.7 ± 0.8 |

* * *

**O=C1NC1S.SC1=CC1Br**

| product | reaction energy (kcal/mol) | barrier (kcal/mol) |
|---|---|---|
| O[C@@]1([C@@H]2C(=S)[C@@H]2Br)N[C@@H]1S | -27.8 ± 0.7 | 27.1 ± 0.7 |
| O[C@@]1([C@@H]2C(S)=C2Br)N[C@H]1S | -16.5 ± 0.7 | 28.5 ± 0.8 |